Calculated reactions, lowest barriers found (gas phase, no zero-point energy; products apart; ±0.6 kcal/mol)

# OC(O)=C(Br)CC[SiH3]
- O.O=C=C(Br)CC[SiH3]: reaction energy 19 kcal/mol; barrier 51 kcal/mol  (loss of water)
- O=C(O)C(Br)CC[SiH3]: reaction energy -23 kcal/mol; barrier 55 kcal/mol  ([1,3] hydrogen shift)
- CC/C(Br)=C(/O)O[SiH3]: reaction energy -23 kcal/mol; barrier 58 kcal/mol
- C=C(Br)C(=O)O.C[SiH3]: reaction energy 1 kcal/mol; barrier 59 kcal/mol